Calculated reactions (gas phase, electronic energies; closed-shell steps only; machine-learned potential)

# CC1(/C(Cl)=C\Br)CCO1
- C=C(C)/C(Cl)=C\Br.C=O: activation energy 55.3 ± 2.1 kcal/mol  (retro-[2+2] cycloaddition)
- C=C(CCO)/C(Cl)=C\Br: activation energy 64.1 ± 0.6 kcal/mol
- C=C.CC(=O)/C(Cl)=C\Br: activation energy 66.0 ± 0.7 kcal/mol  (retro-[2+2] cycloaddition)
- CC1(C#CBr)CCO1.Cl: activation energy 76.9 ± 0.7 kcal/mol  (loss of hydrogen chloride)